Computed reactions, easiest found (electronic energies, gas phase; relative to separate molecules; products apart, ions in contact; closed-shell steps only)

reactant: C=NCOC#CF
product: C=NCC(F)=C=O
barrier: 16 ± 1 kcal/mol
reaction energy: -44 ± 1 kcal/mol

reactant: C=NCOC#CF
product: C=N/C=[O+]/[C-]=C/F
barrier: 47 ± 1 kcal/mol
reaction energy: 16 ± 2 kcal/mol

* * *

reactant: O=C(Cl)Cc1ccncc1.O=[O+][O-]
product: O=C(Cl)CC1=CC=N[C@H]2OOO[C@@H]12
barrier: 13 ± 1 kcal/mol
reaction energy: -26 ± 1 kcal/mol

reactant: O=C(Cl)Cc1ccncc1.O=[O+][O-]
product: O=C(Cl)Cc1ccnc(OOO)c1
barrier: 30 ± 2 kcal/mol
reaction energy: -52 ± 1 kcal/mol

reactant: O=C(Cl)Cc1ccncc1.O=[O+][O-]
product: O=C(Cl)Cc1ccncc1OOO
barrier: 35 ± 2 kcal/mol
reaction energy: -43 ± 1 kcal/mol

* * *

reactant: CN(C)C.O=C(Cl)CB(O)O
product: C[NH+](C)CC(=O)CB(O)O.[Cl-]
barrier: 63 ± 1 kcal/mol
reaction energy: -13 ± 1 kcal/mol

reactant: CN(C)C.O=C(Cl)CB(O)O
product: CN(C)CC(O)(Cl)CB(O)O
barrier: 78 ± 2 kcal/mol
reaction energy: -6 ± 1 kcal/mol

* * *

reactant: C[C@H](N)[C@@](C)(N)N1CC[C@H]1O
product: C[C@H](N)[C@@](C)(N)NCCC=O
barrier: 44 ± 1 kcal/mol
reaction energy: -11 ± 1 kcal/mol

reactant: C[C@H](N)[C@@](C)(N)N1CC[C@H]1O
product: C=C[C@@](C)(N)N1CC[C@H]1O.N
barrier: 73 ± 1 kcal/mol
reaction energy: 18 ± 1 kcal/mol

reactant: C[C@H](N)[C@@](C)(N)N1CC[C@H]1O
product: C=CO.C=N[C@](C)(N)[C@H](C)N
barrier: 77 ± 2 kcal/mol
reaction energy: 17 ± 1 kcal/mol

reactant: C[C@H](N)[C@@](C)(N)N1CC[C@H]1O
product: CCN(C=O)[C@](C)(N)[C@H](C)N
barrier: 79 ± 1 kcal/mol
reaction energy: -21 ± 1 kcal/mol

* * *

reactant: CS(=O)(=O)CC(=O)Cl.FB(F)F
product: CS(=O)(=O)CC(F)(Cl)OB(F)F
barrier: 29 ± 1 kcal/mol
reaction energy: 6 ± 1 kcal/mol

* * *

reactant: Br.O=C(Cl)C[N+](=O)[O-]
product: Cl.O=C(Br)C[N+](=O)[O-]
barrier: 28 ± 1 kcal/mol
reaction energy: -1 ± 1 kcal/mol

reactant: Br.O=C(Cl)C[N+](=O)[O-]
product: O=C(Br)CCl.O=NO
barrier: 43 ± 1 kcal/mol
reaction energy: -4 ± 1 kcal/mol

reactant: Br.O=C(Cl)C[N+](=O)[O-]
product: O=C(Cl)CBr.O=NO
barrier: 51 ± 1 kcal/mol
reaction energy: -5 ± 1 kcal/mol

* * *

reactant: O=C(Cl)CB(O)O.O=CO
product: C=C(O)Cl.O=COB(O)O
barrier: 23 ± 1 kcal/mol
reaction energy: -1 ± 1 kcal/mol

reactant: O=C(Cl)CB(O)O.O=CO
product: O=COC(O)(Cl)CB(O)O
barrier: 25 ± 1 kcal/mol
reaction energy: 5 ± 1 kcal/mol

reactant: O=C(Cl)CB(O)O.O=CO
product: O=C(Cl)CB(O)OC(O)O
barrier: 36 ± 1 kcal/mol
reaction energy: 5 ± 1 kcal/mol

reactant: O=C(Cl)CB(O)O.O=CO
product: Cl.O=COC(=O)CB(O)O
barrier: 38 ± 1 kcal/mol
reaction energy: 6 ± 1 kcal/mol

* * *

reactant: CNC.O=C(Cl)CCF
product: CN(C)C(O)(Cl)CCF
barrier: 30 ± 1 kcal/mol
reaction energy: -13 ± 1 kcal/mol

reactant: CNC.O=C(Cl)CCF
product: CNC(Cl)(CCF)OC
barrier: 62 ± 1 kcal/mol
reaction energy: -4 ± 1 kcal/mol

* * *

reactant: C=C=C(CO)C(C)=N
product: C=O.CC#CC(C)=N
barrier: 47 ± 1 kcal/mol
reaction energy: 22 ± 1 kcal/mol

reactant: C=C=C(CO)C(C)=N
product: C#C/C(CO)=C(/C)N
barrier: 47 ± 1 kcal/mol
reaction energy: 4 ± 1 kcal/mol

reactant: C=C=C(CO)C(C)=N
product: C#CC(=C)C(C)=N.O
barrier: 67 ± 1 kcal/mol
reaction energy: 15 ± 1 kcal/mol

reactant: C=C=C(CO)C(C)=N
product: CC(=N)C1=C(C)OC1
barrier: 79 ± 1 kcal/mol
reaction energy: -3 ± 1 kcal/mol

reactant: C=C=C(CO)C(C)=N
product: C=C=CC(C)=N.C=O
barrier: 91 ± 1 kcal/mol
reaction energy: 23 ± 1 kcal/mol

reactant: C=C=C(CO)C(C)=N
product: CC1=NCC=C1CO
barrier: 103 ± 1 kcal/mol
reaction energy: -26 ± 1 kcal/mol

reactant: C=C=C(CO)C(C)=N
product: C.C=C=C(C#N)CO
barrier: 106 ± 1 kcal/mol
reaction energy: 13 ± 1 kcal/mol

* * *

reactant: C#N.C=CCCC(=O)Cl
product: N=CC/C=C/CC(=O)Cl
barrier: 36 ± 1 kcal/mol
reaction energy: -9 ± 1 kcal/mol

reactant: C#N.C=CCCC(=O)Cl
product: C=CC/C=C(/Cl)OC=N
barrier: 43 ± 1 kcal/mol
reaction energy: 12 ± 1 kcal/mol

reactant: C#N.C=CCCC(=O)Cl
product: C=NC/C=C/CC(=O)Cl
barrier: 44 ± 1 kcal/mol
reaction energy: -1 ± 1 kcal/mol

reactant: C#N.C=CCCC(=O)Cl
product: C=NC/C=C\CC(=O)Cl
barrier: 45 ± 1 kcal/mol
reaction energy: 0 ± 1 kcal/mol

* * *

reactant: NNC1CCSC1
product: N.N=C1CCSC1
barrier: 75 ± 1 kcal/mol
reaction energy: -14 ± 1 kcal/mol

reactant: NNC1CCSC1
product: CCSC/C=N/N
barrier: 98 ± 1 kcal/mol
reaction energy: 5 ± 1 kcal/mol

* * *

reactant: CC1=C2PC12.CCP1CCO1
product: CCP1OCC[C@]2(C)[C@H]3P[C@@]312
barrier: 62 ± 1 kcal/mol
reaction energy: -76 ± 1 kcal/mol